Computed barriers and reaction energies (electronic energies, gas phase; products apart; closed-shell steps only; from a machine-learned potential, ±0.6 kcal/mol)

C[C:1](CC(=[O:3])[CH2:4]Br)=[O:2]>>C[C:1]1([OH:2])C/C(=[CH:4]\Br)[O:3]1
broken C4-H5; formed C1-O3, O2-H5
Ea = 56.9 kcal/mol   ΔE 23.0 kcal/mol

O=[C:2]([CH3:1])[CH2:3]C(CBr)=[O:4]>>BrCC(=[CH2:3])[OH:4].O=[C:2]=[CH2:1]
broken C1-H5, C2-C3; formed O4-H5
Ea = 58.9 kcal/mol   ΔE 36.9 kcal/mol

CC(=O)[CH2:1]C(CBr)=[O:2]>>CC(=O)/[CH:1]=C(\CBr)[OH:2]
broken C1-H3; formed O2-H3
Ea = 60.8 kcal/mol   ΔE 4.8 kcal/mol

BrC[C:3](CC([CH3:1])=[O:2])=[O:4]>>BrC[C:3]1([OH:4])CC(=[CH2:1])[O:2]1
broken C1-H5; formed O2-C3, O4-H5
Ea = 63.3 kcal/mol   ΔE 22.6 kcal/mol

CC(=O)CC(=[O:1])[CH2:2]Br>>CC(=O)C/C([OH:1])=[CH:2]\Br
broken C2-H3; formed O1-H3
Ea = 67.1 kcal/mol   ΔE 8.9 kcal/mol

O=C(CBr)CC([CH3:1])=[O:2]>>O=C(CBr)CC(=[CH2:1])[OH:2]
broken C1-H3; formed O2-H3
Ea = 70.0 kcal/mol   ΔE 10.5 kcal/mol